Loss of ammonia: 6 computed examples (gas phase, electronic energies; products apart; closed-shell steps only; machine-learned potential, ±3 kJ/mol)

(reaction energy, barrier; kJ/mol)
- CC/C(N)=C/C(N)CS → C/C=C(N)\C=C\CS.N: +64, 310
- C=C1C(=S)NCC1N → C=C1C=CNC1=S.N: +39, 274
- CC(=C=NC(O)ON)N(N)O → CC(=C=NC(O)ON)N=O.N: -34, 182
- CC(N)(OCCO)C(=N)CBr → C=C(OCCO)C(=N)CBr.N: +75, 346
- CC1(N)CC=C(SN)O1 → CC1(N)C=CC(=S)O1.N: -31, 285
- N[C@]1(S)NN=C[C@@]12CC[C@H]2Cl → N.SC1=NN=C[C@@]12CC[C@H]2Cl: +49, 211